Computed reactions, easiest found (gas phase, electronic energies; products apart; ±0.6 kcal/mol)

**NCN1C=C(CBr)C1**
→ C=C(/C=N/CN)CBr: barrier 30 kcal/mol, energy change -19 kcal/mol  (ring opening)
→ BrCC1C=NC1.C=N: barrier 48 kcal/mol, energy change 15 kcal/mol
→ BrCC1=CNC1.C=N: barrier 61 kcal/mol, energy change 22 kcal/mol
→ BrC[C@@H]1CN2CN[C@@H]12: barrier 76 kcal/mol, energy change 8 kcal/mol